Calculated reactions, lowest barriers found (electronic energies, gas phase; products apart; closed-shell steps only; ±2 kJ/mol)

# NCC1=NOCO1

| product | barrier (kJ/mol) | reaction energy (kJ/mol) |
|---|---|---|
| C=O.NCN=C=O | 177 | -93 |
| C=N.[C]1NOCO1 | 292 | +243 |
| NC/C=N/OC=O | 298 | -14 |